Calculated reaction path (gas phase, electronic energies; from a machine-learned potential, ±0.8 kcal/mol)

CP(C)[C@@H]1C(=O)NC(=O)[C@@H]1CF → CP(C)[C@@H]1C(=O)N=C(O)[C@@H]1CF ([1,3] hydrogen shift)

Reactant (Å):
O 1.4 -2.6 -2.2
C 0.7 -1.9 -1.5
N -0.2 -2.3 -0.5
C -0.9 -1.3 0.1
O -1.8 -1.5 0.9
C -0.5 0.0 -0.6
C 0.7 -0.4 -1.5
P -0.3 1.5 0.5
C 0.3 0.7 2.1
C -2.1 1.7 0.9
C 2.1 0.1 -0.9
F 3.1 -0.2 -1.8
H -0.3 -3.3 -0.3
H -1.3 0.3 -1.3
H 0.6 -0.0 -2.5
H 1.3 0.4 2.0
H 0.2 1.5 2.9
H -0.4 -0.1 2.4
H -2.2 2.5 1.7
H -2.7 2.0 0.1
H -2.6 0.8 1.3
H 2.0 1.2 -0.8
H 2.3 -0.4 0.0

Transition state (Å), 53.2 kcal/mol above it:
O 1.2 -2.8 -1.9
C 0.6 -1.9 -1.3
N -0.2 -2.3 -0.5
C -1.0 -1.3 0.1
O -1.9 -1.4 0.9
C -0.5 0.0 -0.6
C 0.7 -0.4 -1.4
P -0.4 1.5 0.5
C 0.2 0.8 2.1
C -2.1 1.8 1.0
C 2.0 0.1 -0.9
F 3.0 -0.2 -1.8
H 0.4 -3.4 -1.0
H -1.3 0.3 -1.2
H 0.6 -0.1 -2.5
H 1.3 0.4 2.0
H 0.2 1.5 2.9
H -0.4 -0.1 2.4
H -2.2 2.6 1.7
H -2.7 2.1 0.1
H -2.6 0.9 1.4
H 2.0 1.2 -0.9
H 2.3 -0.3 0.0

Product (Å), at 13.5 kcal/mol:
O 1.7 -2.5 -1.1
C 0.6 -1.8 -0.9
N -0.4 -2.2 -0.1
C -1.3 -1.1 -0.1
O -2.4 -1.2 0.4
C -0.7 0.1 -0.6
C 0.5 -0.4 -1.5
P -0.2 1.4 0.7
C 0.3 0.2 2.1
C -1.9 1.8 1.3
C 1.8 0.4 -1.4
F 2.6 -0.1 -2.4
H 1.6 -3.4 -0.7
H -1.4 0.7 -1.3
H 0.2 -0.5 -2.5
H 1.2 -0.3 1.8
H 0.5 0.8 2.9
H -0.4 -0.5 2.3
H -1.8 2.4 2.2
H -2.4 2.4 0.6
H -2.5 0.9 1.5
H 1.6 1.5 -1.7
H 2.3 0.4 -0.5

Changing bonds at start, saddle and product (Å; atoms numbered as listed): N3–H13 1.01, 1.33, 2.31; O1–H13 2.62, 1.35, 0.97